Calculated reactions (electronic energies, gas phase; relative to separate molecules; closed-shell steps only; from a machine-learned potential)

reaction, barrier (kcal/mol)
ClC1[CH-][N+]#CO1.OC1=COCP1 -> O[C@@]12PCO[C@@H]1[C@]21N=C[C@H](Cl)O1 | -3.0 ± 0.8
ClC1[CH-][N+]#CO1.OC1=COCP1 -> OC1=COCP1[C@@H]1N=C[C@@H](Cl)O1 | 1.8 ± 0.8
B1CC12CC2.CCC(Cl)OO -> CC/C(=[O+]/O)[BH-](Cl)CC1CC1 | 23.9 ± 0.8
COC(C)(C)OC#CS -> C=C(C)OC.O=C=CS | 27.3 ± 0.6
COC(C)(C)OC#CS -> COC(C)(C)[O+]=C=C[S-] | 42.3 ± 0.6
COC(C)(C)OC#CS -> CC(C)=O.CC(S)=C=O | 57.2 ± 0.7
N#CCC(F)Cl -> Cl.N#C/C=C\F | 62.8 ± 0.4
N#CCC(F)Cl -> Cl.N#C/C=C/F | 62.8 ± 0.4
N#CCC(F)Cl -> F.N#C/C=C\Cl | 65.0 ± 0.4
N#CCC(F)Cl -> F.N#C/C=C/Cl | 65.2 ± 0.4
N#CCC(F)Cl -> C=CF.N#CCl | 83.7 ± 2.0
N#CCC(F)Cl -> N#CC(F)CCl | 89.5 ± 0.4
N#CCC(F)Cl -> N=C=CC(F)Cl | 91.5 ± 0.4
N#CCC(F)Cl -> N#CC(Cl)CF | 103.2 ± 0.4
O=C1C=C(C(=O)F)S1 -> O=C=CC(=S)C(=O)F | 6.0 ± 0.6
O=C1C=C(C(=O)F)S1 -> C#CC(=O)F.O=C=S | 61.8 ± 0.6
O=C1C=C(C(=O)F)S1 -> O=C1C=C=C(F)OS1 | 72.2 ± 2.1
C#C/N=C1/[C@@H](Cl)[C@@]12C[C@@H]2C -> C[C@H]1C[C@]12C=C=N/C2=C\Cl | 45.3 ± 2.1
C#C/N=C1/[C@@H](Cl)[C@@]12C[C@@H]2C -> C[C@@H]1C=C=NC2=C(C1)[C@@H]2Cl | 45.6 ± 2.1
C#C/N=C1/[C@@H](Cl)[C@@]12C[C@@H]2C -> C[C@H]1CC=C=NC2=C1[C@@H]2Cl | 48.6 ± 2.1